Computed reactions, easiest found (gas phase, electronic energies; products in contact; from a machine-learned potential, ±2 kJ/mol)

{"reactant": "C[NH+](C)CC(C)(O)O", "reactions_kj_mol": [{"product": "CC(=O)C[NH+](C)C.O", "barrier": 185, "reaction_energy": -10, "type": "loss of water"}, {"product": "CCC(O)(O)[NH+](C)C", "barrier": 297, "reaction_energy": 8}, {"product": "C.C[NH+](C)CC(=O)O", "barrier": 348, "reaction_energy": 10, "type": "loss of methane"}, {"product": "C=[N+](C)C.CC(O)O", "barrier": 384, "reaction_energy": 98}]}